Loss of water, calculated (electronic energies, gas phase; products apart; closed-shell steps only; ±0.03 eV)

barrier, reaction energy in eV
- N[C@@]1(O)[C@H](O)[C@H]1CO → N=C1[C@H](O)[C@H]1CO.O: 2.92, 1.16
- NC1(CNO)CCC1=S → N=CC1(N)CCC1=S.O: 2.61, -1.06
- CC/C(O)=C(/Cl)CCl → CC=C=C(Cl)CCl.O: 3.89, 1.42
- O[C@@H]1CC[C@H](S)C1 → O.SC1CC=CC1: 2.99, 0.55
- CCCC(C)(O)C=C=N → CC/C=C(\C)C=C=N.O: 2.86, 0.57
- CC(C)(O)NCCO → C=C(C)NCCO.O: 2.28, 0.68
- C[C@@]12C[C@@H]1N[C@H](O)C2=O → C[C@@]12C[C@@H]1N=CC2=O.O: 2.28, 0.35
- CNC(O)C(=C=CF)ON → C/N=C\C(=C=CF)ON.O: 2.35, 0.52
- OC1C=CCC(Cl)=C1 → ClC1=CC=C=CC1.O: 3.68, 2.94
- N/C(O)=C\NO → N=CC(=N)O.O: 0.83, -1.66